Partners for O=CC(F)(F)F: lowest calculated barriers found (gas phase, electronic energies; relative to separate molecules; closed-shell steps only; ±3 kJ/mol)

barrier and reaction energy in kJ/mol
phosphaethene → O=C(CP)C(F)(F)F   148   -136
furan → FC(F)(F)[C@H]1O[C@H]2C=C[C@@H]1O2   69   -14
phenol → O=C1C=CC=C[C@H]1[C@H](O)C(F)(F)F   78   -23
N,N-dimethylvinylamine → C=CN(C)CC(O)C(F)(F)F   344   -102
dimethylamine → CN(C)C(O)C(F)(F)F   63   -91
hydroxylamine → ONC(O)C(F)(F)F   91   -95